Dissociation, calculated barrier (gas phase, electronic energies; closed-shell steps only)

(barrier; kJ/mol)
CC(N)(N)OO/N=C1\CN1 | CC(N)(N)[O-].O=NC1=[NH+]C1 | 91 ± 9
CP(C)(=O)CC(=O)NCBr | C=[NH+]C(=O)CP(C)(C)=O.[Br-] | 159 ± 3
C[C@H](N)SC1=NC[C@]12CN2 | CC=[NH2+].[S-]C1=NCC12CN2 | 133 ± 3
C=C(C)/C(=C\OC)NSN | C=C(C)C(=N)/C=[O+]/C.N[S-] | 170 ± 9
C=C1C(CC)=CN1CN | C=C1[N-]C=C1CC.C=[NH2+] | 268 ± 9
NC(Br)C1(S)CNC1 | [Br-].[NH2+]=CC1(S)CNC1 | 98 ± 2
[O-]C(F)(F)CO | O=C(F)CO.[F-] | 14 ± 2
C=C(C(C)=O)C(C)(Br)NC | C=C(C(C)=O)/C(C)=[NH+]/C.[Br-] | 78 ± 3
CC(NCBr)C(N)=C=O | C=[NH+]C(C)C(N)=C=O.[Br-] | 74 ± 3